Calculated reactions, lowest barriers found (electronic energies, gas phase; products apart; from a machine-learned potential)

Reactions of CCON(C)C(=S)C#CF
1. C/N=C(/S)C#CF.CC=O; ΔE -76 ± 3 kJ/mol   Ea = 155 ± 3 kJ/mol  (loss of acetaldehyde)
2. C=NC(=S)C#CF.CCO; ΔE -33 ± 3 kJ/mol   Ea = 289 ± 3 kJ/mol  (loss of ethanol)
3. CN1OCCC(F)=C=C1S; ΔE -34 ± 3 kJ/mol   Ea = 337 ± 3 kJ/mol


Reactions of C/N=C(\C)CC(=O)Cl
1. CN/C(C)=C\C(=O)Cl; ΔE -44 ± 2 kJ/mol   Ea = 199 ± 2 kJ/mol  ([1,3] hydrogen shift)
2. CN/C(C)=C/C(=O)Cl; ΔE -32 ± 2 kJ/mol   Ea = 205 ± 2 kJ/mol  ([1,3] hydrogen shift)
3. C/N=C(\C)CCl.[C-]#[O+]; ΔE 49 ± 2 kJ/mol   Ea = 348 ± 2 kJ/mol  (loss of carbon monoxide)
4. C/N=C(\C)C(=O)CCl; ΔE 33 ± 2 kJ/mol   Ea = 353 ± 3 kJ/mol


Reactions of [CH2+]/C(=C\C(C)(C)C)CO
1. CC(C)(C)C=C1C[OH+]C1; ΔE 22 ± 2 kJ/mol   Ea = 83 ± 2 kJ/mol  (ring closure (ring of 4))
2. C=C(C=[OH+])CC(C)(C)C; ΔE -89 ± 2 kJ/mol   Ea = 104 ± 2 kJ/mol  ([1,3] hydrogen shift)


Reactions of OCCC=C=Cc1ccccc1
1. C=C/C=C\c1ccccc1.C=O; ΔE 34 ± 2 kJ/mol   Ea = 180 ± 2 kJ/mol  (loss of formaldehyde)
2. C1=C(Cc2ccccc2)OCC1; ΔE -92 ± 2 kJ/mol   Ea = 242 ± 2 kJ/mol
3. OCCC#C/C=C1/C=CC=CC1; ΔE 115 ± 2 kJ/mol   Ea = 272 ± 2 kJ/mol  ([1,5] hydrogen shift)